Computed reactant, transition state and product (gas phase, no zero-point energy; machine-learned potential, ±2 kJ/mol)

CCC(CN)CCF → C=CC(CC)CN.F (loss of hydrogen fluoride)

22
reactant, positions in Å
C 2.251 -0.338 0.236
C 0.806 -0.772 0.442
C -0.230 0.227 -0.097
C -0.719 1.184 0.984
N 0.371 1.939 1.598
C -1.441 -0.490 -0.696
C -1.159 -1.154 -2.019
F -0.836 -0.190 -2.970
H 2.440 0.643 0.668
H 2.474 -0.269 -0.829
H 2.944 -1.053 0.678
H 0.666 -1.740 -0.045
H 0.609 -0.952 1.505
H 0.237 0.826 -0.883
H -1.306 0.606 1.714
H -1.400 1.905 0.528
H -0.005 2.663 2.196
H 0.923 1.337 2.197
H -2.263 0.216 -0.842
H -1.798 -1.255 0.001
H -2.030 -1.693 -2.389
H -0.314 -1.841 -1.962

22
transition state, 262 kJ/mol above the reactant
C 2.324 -0.574 0.568
C 0.844 -0.947 0.605
C -0.073 0.076 -0.091
C -0.596 1.145 0.869
N 0.480 1.862 1.551
C -1.255 -0.609 -0.740
C -1.241 -0.977 -2.087
F -2.341 0.504 -2.649
H 2.503 0.410 0.994
H 2.678 -0.550 -0.463
H 2.923 -1.305 1.109
H 0.720 -1.918 0.124
H 0.510 -1.082 1.640
H 0.502 0.581 -0.872
H -1.299 0.662 1.562
H -1.167 1.873 0.292
H 0.103 2.674 2.020
H 0.889 1.282 2.273
H -1.994 0.242 -1.384
H -1.920 -1.170 -0.090
H -1.939 -1.700 -2.481
H -0.435 -0.677 -2.739

22
product, +32 kJ/mol relative to the reactant
C 2.396 -0.674 0.687
C 0.917 -1.045 0.695
C 0.039 -0.080 -0.130
C -0.562 1.033 0.731
N 0.471 1.827 1.393
C -1.065 -0.842 -0.798
C -1.200 -0.994 -2.119
F -2.924 1.532 -1.813
H 2.558 0.345 1.029
H 2.795 -0.744 -0.326
H 2.970 -1.351 1.318
H 0.811 -2.054 0.294
H 0.538 -1.086 1.721
H 0.660 0.383 -0.902
H -1.270 0.573 1.434
H -1.137 1.703 0.092
H 0.059 2.661 1.788
H 0.872 1.314 2.166
H -2.427 0.750 -1.760
H -1.782 -1.324 -0.139
H -1.998 -1.589 -2.540
H -0.498 -0.540 -2.807

Changing bonds at start, saddle and product (Å; atoms numbered as listed): C6-H19 1.09, 1.30, 2.30; C7-F8 1.39, 1.93, 3.07; F8-H19 2.59, 1.34, 0.93


CC1(O)COCB1O → COCC1(C)OB1O

17
reactant, positions in Å
C 0.687 -1.747 -0.515
C -0.103 -0.550 -0.056
O -1.175 -1.031 0.797
C -0.704 0.296 -1.164
O -1.192 1.477 -0.529
C -0.176 1.920 0.397
B 0.564 0.592 0.827
O 1.524 0.499 1.766
H 1.524 -1.443 -1.143
H 0.053 -2.431 -1.078
H 1.081 -2.297 0.341
H -1.853 -0.345 0.799
H 0.063 0.547 -1.907
H -1.547 -0.185 -1.661
H -0.666 2.478 1.192
H 0.513 2.607 -0.110
H 1.861 -0.394 1.874

17
transition state, 233 kJ/mol above the reactant
C 0.715 -1.799 -0.691
C 0.025 -0.543 -0.263
O -0.835 -0.747 0.939
C -0.695 0.261 -1.306
O -1.177 1.472 -0.715
C -0.546 1.746 0.521
B 0.365 0.276 0.977
O 1.302 0.432 1.969
H 1.489 -1.571 -1.426
H 0.012 -2.500 -1.142
H 1.182 -2.293 0.159
H -0.946 0.597 1.125
H -0.000 0.494 -2.119
H -1.562 -0.259 -1.715
H -1.240 2.329 1.130
H 0.375 2.330 0.437
H 1.990 -0.233 1.948

17
product, +4 kJ/mol relative to the reactant
C 1.084 -1.657 -0.885
C 0.117 -0.840 -0.077
O -0.714 -1.711 0.890
C -0.790 0.051 -0.884
O -1.394 1.072 -0.119
C -0.542 2.182 0.051
B 0.079 -0.795 1.443
O 0.394 -0.412 2.691
H 1.833 -1.008 -1.338
H 0.568 -2.189 -1.688
H 1.594 -2.390 -0.264
H 0.402 1.902 0.530
H -0.225 0.483 -1.720
H -1.600 -0.553 -1.294
H -1.063 2.896 0.681
H -0.312 2.648 -0.912
H 1.023 0.310 2.723

Bond lengths, start to saddle to product (Å; atoms in order): O3-H12 0.96, 1.36, 3.80; C6-B7 1.58, 1.79, 3.35; O3-B7 2.38, 1.58, 1.33; C6-H12 2.85, 1.36, 1.09